Calculated start, saddle point and product (electronic energies, gas phase; ±3 kJ/mol)

CC(=O)C[SiH2]CC(C)C → C/C(O)=C/[SiH2]CC(C)C ([1,3] hydrogen shift)

25
reactant, positions in Å
Si -0.24 -0.72 0.05
C 0.16 0.96 -0.66
C 1.11 -1.94 -0.43
C 0.85 -3.31 0.13
C 1.41 -3.60 1.50
O 0.20 -4.14 -0.48
C -0.99 1.98 -0.64
C -1.47 2.27 0.78
C -0.57 3.27 -1.34
H -1.53 -1.20 -0.48
H -0.33 -0.69 1.53
H 1.01 1.38 -0.11
H 0.50 0.81 -1.68
H 1.14 -2.01 -1.52
H 2.07 -1.55 -0.07
H 1.17 -2.79 2.19
H 2.49 -3.67 1.44
H 1.01 -4.54 1.88
H -1.83 1.54 -1.20
H -2.26 3.02 0.77
H -1.86 1.37 1.27
H -0.64 2.65 1.38
H -0.25 3.08 -2.36
H 0.25 3.73 -0.80
H -1.40 3.98 -1.37

25
transition state, 256 kJ/mol above the reactant
Si -0.15 -0.56 0.32
C 0.20 1.04 -0.58
C 1.21 -1.77 -0.04
C 0.96 -3.13 0.28
C 1.50 -3.96 1.39
O 0.17 -3.63 -0.58
C -0.98 2.00 -0.73
C -1.55 2.40 0.63
C -0.58 3.23 -1.52
H -1.44 -1.13 -0.10
H -0.26 -0.28 1.78
H 1.02 1.56 -0.07
H 0.58 0.77 -1.58
H 0.43 -2.50 -1.09
H 2.19 -1.36 0.19
H 1.37 -3.46 2.35
H 2.57 -4.09 1.23
H 1.03 -4.94 1.40
H -1.77 1.48 -1.28
H -2.37 3.11 0.51
H -1.93 1.54 1.19
H -0.78 2.88 1.24
H -0.19 2.97 -2.50
H 0.19 3.79 -0.99
H -1.43 3.90 -1.66

25
product, 36 kJ/mol relative to the reactant
Si -0.48 -0.52 0.73
C 0.12 0.98 -0.21
C 0.85 -1.77 0.97
C 0.95 -2.95 0.32
C 2.05 -3.94 0.51
O 0.06 -3.41 -0.60
C -0.94 1.99 -0.65
C -1.59 2.68 0.55
C -0.35 3.02 -1.60
H -1.58 -1.14 -0.06
H -1.05 -0.14 2.04
H 0.89 1.49 0.38
H 0.64 0.59 -1.10
H -0.67 -2.78 -0.66
H 1.65 -1.57 1.67
H 2.77 -3.59 1.24
H 2.57 -4.10 -0.44
H 1.64 -4.89 0.83
H -1.73 1.45 -1.19
H -2.32 3.42 0.22
H -2.09 1.98 1.21
H -0.82 3.20 1.14
H 0.09 2.54 -2.48
H 0.45 3.58 -1.10
H -1.10 3.73 -1.94

Changing bonds at start, saddle and product (Å; atoms numbered as listed): C3–H14 1.09, 1.50, 2.45; O6–H14 2.55, 1.27, 0.96


CC1(C)CCOCN1 → C=NC(C)(C)CCO

21
reactant, positions in Å
C 1.83 -0.79 0.65
C 0.60 -0.04 0.16
C 1.00 1.38 -0.20
C -0.02 -0.77 -1.04
C -1.43 -0.28 -1.33
O -2.24 -0.38 -0.17
C -1.69 0.40 0.88
N -0.36 -0.00 1.28
H 1.56 -1.81 0.96
H 2.27 -0.27 1.50
H 2.57 -0.87 -0.15
H 1.77 1.36 -0.97
H 0.17 1.97 -0.58
H 1.40 1.89 0.68
H -0.06 -1.84 -0.83
H 0.61 -0.63 -1.93
H -1.91 -0.88 -2.10
H -1.42 0.76 -1.67
H -1.66 1.44 0.56
H -2.36 0.29 1.72
H -0.42 -0.93 1.69

21
transition state, 280 kJ/mol above the reactant
C 1.87 -0.73 0.70
C 0.62 -0.02 0.20
C 0.99 1.42 -0.18
C 0.05 -0.78 -1.01
C -1.44 -0.50 -1.25
O -2.17 -0.63 -0.02
C -1.48 0.64 1.05
N -0.37 -0.08 1.30
H 1.60 -1.73 1.06
H 2.30 -0.18 1.53
H 2.61 -0.83 -0.09
H 1.86 1.41 -0.84
H 0.20 1.94 -0.70
H 1.25 1.98 0.72
H 0.16 -1.85 -0.82
H 0.62 -0.55 -1.92
H -1.85 -1.21 -1.97
H -1.61 0.51 -1.64
H -1.49 1.52 0.40
H -2.25 0.63 1.81
H -1.27 -0.96 0.78

21
product, 54 kJ/mol relative to the reactant
C 1.79 -0.55 0.74
C 0.52 0.01 0.12
C 0.80 1.39 -0.47
C 0.03 -0.95 -0.98
C -1.42 -0.79 -1.39
O -2.31 -1.42 -0.48
C -0.94 1.07 1.68
N -0.50 -0.01 1.18
H 1.59 -1.51 1.22
H 2.18 0.14 1.50
H 2.55 -0.69 -0.02
H 1.55 1.29 -1.25
H -0.10 1.84 -0.91
H 1.19 2.08 0.28
H 0.16 -1.98 -0.64
H 0.68 -0.82 -1.85
H -1.59 -1.25 -2.36
H -1.68 0.28 -1.49
H -0.61 2.06 1.38
H -1.68 1.01 2.47
H -2.00 -1.20 0.40

Bond lengths, start to saddle to product (Å; atoms in order): O6–C7 1.42, 1.80, 3.57; N8–H21 1.01, 1.36, 2.06; O6–H21 2.65, 1.24, 0.96